Loss of methanethiol, calculated reaction energy (gas phase, electronic energies; products apart; closed-shell steps only; ±3 kJ/mol)

reaction energy in kJ/mol
CCCC(N)CS | CCCC=N.CS | +81
CSC(C)(O)C#N | CC(=O)C#N.CS | +59
CSC1CC=C1Cl | CS.ClC1=CC=C1 | +257
N#CC(O)([SiH3])CS | CS.N#CC(=O)[SiH3] | +89
CS[C@]1(O)SC(=S)C[C@H]1C | CC1CC(=S)SC1=O.CS | +24
CSC(O)(C#N)CCCl | CS.N#CC(=O)CCCl | +63
CSC(NC(=N)N)OB(C)C | CB(C)O/C=N/C(=N)N.CS | +80
CS[C@@]1(C)[C@H]2C[C@@H]1N(C)O2 | C=C1[C@H]2C[C@@H]1N(C)O2.CS | +118
N#CC(O)CS | CS.N#CC=O | +98
N#CC/C=C\C(=O)CS | CS.N#C/C=C/C=C=O | +94
CSSCC(CO)C(=S)NN | CS.NNC(=S)C(C=S)CO | +139
N#CC(O)(C=O)CS | CS.N#CC(=O)C=O | +100